Easiest calculated reactions found for COC(=O)/C=C/c1ccc(F)cc1, by partner (electronic energies, gas phase; relative to separate molecules; ±4 kJ/mol)

silane: CO/C(=C/Cc1ccc(F)cc1)O[SiH3], barrier 147 kJ/mol, ΔE -94 kJ/mol
dimethylamine: COC(=O)C(Cc1ccc(F)cc1)N(C)C, barrier 206 kJ/mol, ΔE -56 kJ/mol
hydrogen chloride: COC(=O)C/C=C1/C=CC(F)=CC1Cl, barrier 147 kJ/mol, ΔE +64 kJ/mol
hydrogen cyanide: COC(=O)[C@H]1C=C2C=CC(F)=C[C@H]2C=N1, barrier 168 kJ/mol, ΔE +42 kJ/mol
hydrogen bromide: COC(=O)CC(Br)c1ccc(F)cc1, barrier 128 kJ/mol, ΔE -68 kJ/mol